Calculated reaction energies (electronic energies, gas phase; reactants and products apart; closed-shell steps only)

From CS(=O)(=O)C1=NCCO1
- CS(=O)(=O)N1[C]OCC1: ΔE = 93 ± 3 kJ/mol  ([1,2] shift of a group)
- C/C=N\C(=O)S(C)(=O)=O: ΔE = -13 ± 3 kJ/mol
- CS(=O)(O)=C1N=CCO1: ΔE = 230 ± 3 kJ/mol  ([1,5] hydrogen shift)
- CS(=O)([O-])=C1[NH+]=CCO1: ΔE = 166 ± 3 kJ/mol  ([1,2] hydrogen shift)
From CC(=O)C1=NCCO1
- C=C([O-])C1=[NH+]CCO1: ΔE = 121 ± 2 kJ/mol  ([1,4] hydrogen shift)
- C/C=N\C(=O)C(C)=O: ΔE = 4 ± 2 kJ/mol
- C=C(O)C1=NCCO1: ΔE = 18 ± 2 kJ/mol  ([1,3] hydrogen shift)
- C/C(O)=C1\N=CCO1: ΔE = 45 ± 2 kJ/mol
From S/C=C\C1=CNOC1
- N=C/C(=C/C=[SH+])C[O-]: ΔE = 129 ± 9 kJ/mol  (ring opening)
From CSC1CCCN(C#N)N1
- CSC(=N)CCCN=C=N: ΔE = -61 ± 3 kJ/mol
- CS.N#CN1CCCC=N1: ΔE = 55 ± 3 kJ/mol  (loss of methanethiol)
- CS.N#CN1CCC=CN1: ΔE = 104 ± 3 kJ/mol  (loss of methanethiol)
- C=CCC(NN=C=N)SC: ΔE = 112 ± 3 kJ/mol
- CS[C@@H]1NN2CC[C@H]1C2=N: ΔE = 54 ± 3 kJ/mol
From C[C@@H]1C[C@@H]2NC(=C=S)O[C@H]12
- C[C@@H]1C[C@@H]2N=C([C]S)O[C@H]12: ΔE = 83 ± 3 kJ/mol  ([1,4] hydrogen shift)
- C[C@@H]1C[C@@H]2N=C(C=S)O[C@H]12: ΔE = -106 ± 3 kJ/mol  ([1,3] hydrogen shift)
- C[C@@H]1C=C[C@@H]1OC(=N)C=S: ΔE = -24 ± 3 kJ/mol
- CC1CC=NC(=C=S)OC1: ΔE = -38 ± 3 kJ/mol
From C=CC(C)NC(C)C
- C/C=C/C.CC(C)=N: ΔE = 30 ± 2 kJ/mol
- C/C=C/CC.CC=N: ΔE = 51 ± 2 kJ/mol
- C.C=CC(C)/N=C/C: ΔE = 54 ± 2 kJ/mol  (loss of methane)
- C[C@@H]1C[C@@H](C)[C@H](C)N1: ΔE = -78 ± 2 kJ/mol
- C[C@@H]1CCC[C@@H](C)N1: ΔE = -86 ± 2 kJ/mol
From CCCC1=C(SC=S)SC1
- C=C(CCC)C(=S)SC=S: ΔE = -10 ± 3 kJ/mol  (ring opening)
- CC/C=C1/CS[C@@]12S[C@H]2S: ΔE = 19 ± 3 kJ/mol
- C=S.CC/C=C1/CSC1=S: ΔE = 77 ± 3 kJ/mol
- C=C.C=C1CSC1SC=S: ΔE = 132 ± 3 kJ/mol  (loss of ethylene)
From C#CB(N)CC.NOC1=CCP1
- C=C(B(N)CC)C1CP=C1ON: ΔE = -153 ± 4 kJ/mol  (addition)
From CC(F)OOBr.CN1CC1P
- C[C@@H](F)OO[C@@H](P)N(C)CBr: ΔE = -251 ± 3 kJ/mol
From c1ccc(CC2=NCCO2)cc1
- C/C=N\C(=O)Cc1ccccc1: ΔE = -1 ± 4 kJ/mol
- C1=C[C@@H]2C=C3OCCN3[C@H]2C=C1: ΔE = 184 ± 4 kJ/mol
From NOC1C=CC1
- C=C/C=C/ON: ΔE = -53 ± 2 kJ/mol  (ring opening)
- C1=CCC1.N=O: ΔE = 109 ± 2 kJ/mol
From C=C/C(Cl)=C/C(C)Cl
- C/C=C\C(Cl)=C/CCl: ΔE = 15 ± 2 kJ/mol  ([1,5] shift of a group)
- C=CC(Cl)(Cl)/C=C\C: ΔE = 49 ± 2 kJ/mol  ([1,3] shift of a group)
- C=C/C=C(\Cl)C=C.Cl: ΔE = 66 ± 2 kJ/mol  (loss of hydrogen chloride)
- C/C=C(Cl)\C=C(/C)Cl: ΔE = 1 ± 2 kJ/mol  ([1,5] hydrogen shift)
- C/C=C(Cl)\C=C(\C)Cl: ΔE = 1 ± 2 kJ/mol  ([1,5] hydrogen shift)
- C/C=C(/Cl)[C@@H]1C[C@H]1Cl: ΔE = 49 ± 2 kJ/mol
- C=C/C=C(\Cl)C(C)Cl: ΔE = -1 ± 2 kJ/mol